Calculated reactions, lowest barriers found (gas phase, no zero-point energy; products apart; closed-shell steps only; from a machine-learned potential)

{"reactant": "CN=C=N[C@@H]1O[C@@H]1CP", "reactions_kcal_mol": [{"product": "C/N=C/N=C\\O/C=C/P", "barrier": 46.9, "reaction_energy": -2.0, "error": 0.6}, {"product": "CN=C=N[C@H](O)[C@H]1CP1", "barrier": 49.3, "reaction_energy": -16.1, "error": 0.6}, {"product": "CN=C=NCC(=O)CP", "barrier": 55.2, "reaction_energy": -21.7, "error": 0.7}, {"product": "CN=C=NC(O)/C=C/P", "barrier": 60.1, "reaction_energy": -9.4, "error": 0.6}, {"product": "C=CC(N=C=NC)OP", "barrier": 60.4, "reaction_energy": -11.2, "error": 0.6}, {"product": "C/N=C1/CC(OP)C=N1", "barrier": 70.7, "reaction_energy": -30.8, "error": 0.6}]}

---

{"reactant": "NC(N)C1(N)COCC=C1S", "reactions_kcal_mol": [{"product": "N.N=CC1(N)COCC=C1S", "barrier": 62.9, "reaction_energy": 13.6, "error": 0.8, "type": "loss of ammonia"}, {"product": "NC(N)C1(N)COC[C-]=C1[SH2+]", "barrier": 83.8, "reaction_energy": 82.0, "error": 0.8, "type": "[1,3] hydrogen shift"}]}

---

{"reactant": "C=C=C1C[C@@](C)(O)[C@H]1C", "reactions_kcal_mol": [{"product": "C=C/C(=C\\C)CC(C)=O", "barrier": 44.7, "reaction_energy": -28.6, "error": 0.4}, {"product": "C=C=C(CC)CC(C)=O", "barrier": 74.0, "reaction_energy": -16.5, "error": 0.4}]}

---

{"reactant": "C=C(CCl)C(C)C=N", "reactions_kcal_mol": [{"product": "C#N.C/C=C(/C)CCl", "barrier": 42.5, "reaction_energy": 7.4, "error": 0.6, "type": "loss of hydrogen cyanide"}, {"product": "CC1CNC/C1=C\\Cl", "barrier": 71.1, "reaction_energy": -5.7, "error": 0.6}, {"product": "C[C@@H]1C=N[C@@]1(C)CCl", "barrier": 85.7, "reaction_energy": 4.3, "error": 0.6}, {"product": "C[C@@H]1C=N[C@]1(C)CCl", "barrier": 85.8, "reaction_energy": 4.7, "error": 0.6}, {"product": "C[C@@H]1C=NC[C@H]1CCl", "barrier": 87.1, "reaction_energy": -15.3, "error": 0.6}, {"product": "C[C@@H]1C=NC[C@@H]1CCl", "barrier": 88.8, "reaction_energy": -14.3, "error": 0.6}, {"product": "C#N.C=C(CC)CCl", "barrier": 96.0, "reaction_energy": 8.7, "error": 0.7, "type": "loss of hydrogen cyanide"}]}

---

{"reactant": "BO[C@@H](N)[C@@](Br)(N=C=C)OC", "reactions_kcal_mol": [{"product": "C=CN1BO[C@@H](N)[C@]1(Br)OC", "barrier": 25.3, "reaction_energy": -59.4, "error": 0.8}, {"product": "BOC(N)/C(Br)=N/C=C.C=O", "barrier": 44.2, "reaction_energy": 3.9, "error": 0.8, "type": "loss of formaldehyde"}, {"product": "BO/C(N)=C(\\Br)OC.CC#N", "barrier": 55.6, "reaction_energy": -2.6, "error": 0.8}, {"product": "BO.C=C=NC(Br)(C=N)OC", "barrier": 56.2, "reaction_energy": 17.8, "error": 0.8}, {"product": "BO[C@H]1NC(C)=N[C@@]1(Br)OC", "barrier": 62.1, "reaction_energy": -37.5, "error": 0.8}]}

---

{"reactant": "CO[C@@H]1N[C@]1(C)CO", "reactions_kcal_mol": [{"product": "COC(N)/C(C)=C\\O", "barrier": 66.0, "reaction_energy": -16.8, "error": 0.6}, {"product": "CO/C=N/C(C)CO", "barrier": 71.3, "reaction_energy": -19.1, "error": 0.6}, {"product": "CNC(C)(C=O)CO", "barrier": 74.5, "reaction_energy": -20.9, "error": 0.6}]}

---

{"reactant": "O=C1C=CC(O)=C=C1Cl", "reactions_kcal_mol": [{"product": "O=C1C=CC(=O)C(Cl)=C1", "barrier": 17.3, "reaction_energy": -53.1, "error": 0.6, "type": "[1,3] hydrogen shift"}, {"product": "O=C=C/C=C(/O)C#CCl", "barrier": 26.5, "reaction_energy": 4.7, "error": 0.7, "type": "ring opening"}, {"product": "O=C1C#CC(O)=CC1Cl", "barrier": 42.7, "reaction_energy": 16.4, "error": 0.7, "type": "[1,5] shift of a group"}, {"product": "O=C=C/C=C(\\O)C#CCl", "barrier": 65.2, "reaction_energy": 3.1, "error": 0.7, "type": "ring opening"}]}

---

{"reactant": "N#COC1=N[C@@H]2O[C@H]12", "reactions_kcal_mol": [{"product": "N#COC#[N+]/C=C/[O-]", "barrier": 24.0, "reaction_energy": -12.8, "error": 0.6}, {"product": "N#COC1=NC1C=O", "barrier": 27.2, "reaction_energy": -19.1, "error": 0.6}, {"product": "N#COc1cocn1", "barrier": 30.9, "reaction_energy": -62.3, "error": 0.8, "type": "ring opening"}, {"product": "N#COC1=CC(=O)N1", "barrier": 54.2, "reaction_energy": -39.9, "error": 2.1}, {"product": "N#COC1=NCO[C]1", "barrier": 58.7, "reaction_energy": -11.6, "error": 0.6}]}

---

{"reactant": "C=C(C)/C=C(/O)CCCC", "reactions_kcal_mol": [{"product": "CCC/C=C(\\O)C=C(C)C", "barrier": 38.0, "reaction_energy": -1.8, "error": 0.4, "type": "[1,5] hydrogen shift"}, {"product": "C=C(C)CC(=O)CCCC", "barrier": 55.4, "reaction_energy": -9.7, "error": 0.4, "type": "[1,3] hydrogen shift"}, {"product": "C=C(C)CC(=C)O.C=CC", "barrier": 62.1, "reaction_energy": 24.0, "error": 0.4, "type": "loss of propene"}, {"product": "C=C(O)/C=C(/C)CCCC", "barrier": 71.4, "reaction_energy": -0.3, "error": 0.4, "type": "[1,5] shift of a group"}]}

---

{"reactant": "CCC(C)(F)/C=N/CF", "reactions_kcal_mol": [{"product": "C=C(/C=N/CF)CC.F", "barrier": 58.1, "reaction_energy": 12.5, "error": 0.6, "type": "loss of hydrogen fluoride"}, {"product": "C/C=C(C)/C=N/CF.F", "barrier": 59.2, "reaction_energy": 14.1, "error": 0.6, "type": "loss of hydrogen fluoride"}, {"product": "C/C=C(C)\\C=N\\CF.F", "barrier": 60.6, "reaction_energy": 11.3, "error": 0.6, "type": "loss of hydrogen fluoride"}, {"product": "CCC(C)=C=NCF.F", "barrier": 72.9, "reaction_energy": 23.7, "error": 0.6, "type": "loss of hydrogen fluoride"}]}

---

{"reactant": "C=NC1(C)NCO1", "reactions_kcal_mol": [{"product": "C=NC(C)=N.C=O", "barrier": 33.8, "reaction_energy": 5.7, "error": 0.5, "type": "retro-[2+2] cycloaddition"}, {"product": "C=N.C=NC(C)=O", "barrier": 42.3, "reaction_energy": -0.5, "error": 0.5, "type": "retro-[2+2] cycloaddition"}, {"product": "C/N=C(/C)NC=O", "barrier": 53.7, "reaction_energy": -35.0, "error": 0.5}]}

---

{"reactant": "C[BH-](C)/[NH+]=C/CP(C)C", "reactions_kcal_mol": [{"product": "CB(C)NCCP(C)C", "barrier": 25.7, "reaction_energy": -33.0, "error": 0.6, "type": "[1,3] hydrogen shift"}, {"product": "CBNC(C)CP(C)C", "barrier": 40.6, "reaction_energy": -26.0, "error": 0.6, "type": "[1,3] shift of a group"}, {"product": "C=C[NH2+][BH-](C)C.C=PC", "barrier": 54.1, "reaction_energy": 39.3, "error": 0.6}, {"product": "CB(C)N[C]CP(C)C.[H][H]", "barrier": 54.1, "reaction_energy": 41.6, "error": 0.7, "type": "loss of hydrogen"}, {"product": "CP(C)CC1[NH2+][B-]1(C)C", "barrier": 58.6, "reaction_energy": -4.2, "error": 0.8}, {"product": "C[BH-]1C(CP(C)C)[NH+]1C", "barrier": 72.5, "reaction_energy": 6.7, "error": 0.7}, {"product": "C.C=[BH-]/[NH+]=C/CP(C)C", "barrier": 90.3, "reaction_energy": 27.6, "error": 0.7, "type": "loss of methane"}]}